[1,2] hydrogen shift: 6 computed examples (gas phase, electronic energies; closed-shell steps only; from a machine-learned potential, ±0.6 kcal/mol)

barrier, reaction energy in kcal/mol
CN1C(=O)CC=C1CC=S>>C[N+]1=C(CC=S)CC=C1[O-]  51.9  +30.2
CC/C(=C/P)C(N=O)P(C)C>>CCC(=C/P)/C(=[NH+]\[O-])P(C)C  47.6  -8.8
O=c1[nH][nH]nc1Cl>>[O-]c1[nH+]n[nH]c1Cl  47.4  +2.2
ClC1(Cl)CCN=N1>>ClC1(Cl)CC=[NH+][N-]1  63.8  +16.8
F[C@@H]1[C@@H]2[SiH2]CN12>>FC1[C-]2[SiH2]C[NH+]21  61.3  +42.1
C/C=C1\NCCOC1(C)C>>C/C=C1\NC[CH-][OH+]C1(C)C  95.5  +81.5